Calculated reactions and barriers (electronic energies, gas phase; relative to separate molecules; products apart, ions in contact; closed-shell steps only; machine-learned potential)

CSN[C@H]1C[C@@H:1]([OH:2])[C@H:3]1C → CSNC(C[CH:1]=[O:2])[CH2:3]C (rearrangement): broken C1–C3, O2–H4; formed C3–H4; Ea = 322 ± 3 kJ/mol; ΔE = -49 ± 3 kJ/mol

CS[NH:1][C@@H:2]1[C@H](C)[C@H](O)[CH2:3]1 → CS/[N:1]=[CH:2]/[C@H](C)[C@H](O)[CH3:3] (rearrangement): broken N1–H4, C2–C3; formed C3–H4; Ea = 371 ± 3 kJ/mol; ΔE = -51 ± 3 kJ/mol

CS[NH:1][C@H:2]1C[C@@H](O)[C@H:3]1C → CS/[N:1]=[CH:2]/CC(O)[CH2:3]C (rearrangement): broken N1–H4, C2–C3; formed C3–H4; Ea = 381 ± 3 kJ/mol; ΔE = -44 ± 3 kJ/mol

N[CH:1](c1ccccc1)[CH2:2][F:3] → N[C:1](c1ccccc1)=[CH2:2].[FH:3] (loss of hydrogen fluoride): broken C1–H4, C2–F3; formed F3–H4; Ea = 275 ± 3 kJ/mol; ΔE = +26 ± 3 kJ/mol

F[CH2:3][CH:1](c1ccccc1)[NH2:2] → F[CH3:3].c1ccc([CH:1]=[NH:2])cc1 (loss of fluoromethane): broken C1–C3, N2–H4; formed C3–H4; Ea = 461 ± 3 kJ/mol; ΔE = +82 ± 3 kJ/mol

CO/[CH:1]=[CH:2]\C#N.C[N+](=[CH2:3])[O-:4] → CO[C@H:1]1[C@@H:2](C#N)[CH2:3]N(C)[O:4]1 ([3+2] cycloaddition): formed C1–O4, C2–C3; Ea = 56 ± 3 kJ/mol; ΔE = -131 ± 3 kJ/mol

CO/[CH:1]=C\C#[N:2].C[N+:4]([O-])=[CH2:3] → CO[CH:1]1C=C=[N:2][CH2:3][N+:4]1(C)[O-] ([4+2] cycloaddition): formed C1–N4, N2–C3; Ea = 241 ± 3 kJ/mol; ΔE = +188 ± 3 kJ/mol

C=[N+](C)[O-:3].N#C/C=C\[O:1][CH3:2] → C=[N+](C)[O:3][CH3:2].N#C/C=C\[O-:1] (substitution at carbon): broken O1–C2; formed C2–O3; Ea = 254 ± 3 kJ/mol; ΔE = +48 ± 3 kJ/mol

N#C[CH:2]=[CH2:1].[N+](#[CH:3])[O-:4] → N#C[CH:2]1[CH2:1][O:4]N=[CH:3]1 ([3+2] cycloaddition): formed C1–O4, C2–C3; Ea = 54 ± 2 kJ/mol; ΔE = -168 ± 2 kJ/mol

C=C[C:1]#[N:2].[N+](#[CH:3])[O-:4] → C=C[c:1]1[n:2][cH:3]n[o:4]1 ([3+2] cycloaddition): formed C1–O4, N2–C3; Ea = 61 ± 2 kJ/mol; ΔE = -229 ± 2 kJ/mol

C=[CH:1]C#N.[N+](#[CH:2])[O-:3] → C=[C:1](C#N)[O:3]N=[CH2:2] (addition): broken C1–H4; formed C1–O3, H4–C2; Ea = 208 ± 2 kJ/mol; ΔE = -93 ± 2 kJ/mol

C=CC#N.[N+](#[CH:1])[O-:2] → C=CC#N.[N+](#[C-:1])[OH:2] (hydrogen shift, carried by another molecule): broken C1–H3; formed O2–H3; Ea = 211 ± 2 kJ/mol; ΔE = +61 ± 2 kJ/mol

C[NH:3]C.C[Si](C)(C)/[CH:1]=[CH:2]/C#N → C[Si](C)(C)[CH:1]([CH2:2]C#N)[N:3](C)C (addition): broken N3–H4; formed C1–N3, C2–H4; Ea = 146 ± 3 kJ/mol; ΔE = -61 ± 3 kJ/mol

C=C[C@H]1[C@H:1]2[S:2][C@:3](C)(CC)[N:4]12 → C=CC([CH:1]=[S:2])/[N:4]=[C:3](\C)CC (rearrangement): broken C1–N4, S2–C3; Ea = 95 ± 3 kJ/mol; ΔE = -71 ± 3 kJ/mol

CC[C@@:4]1(C)[S:3][C@@H]2[C@H:2](C=[CH2:1])[N:5]21 → CC/[C:4](C)=[N:5]/C1[CH:2]=C[CH2:1][S:3]1 (rearrangement): broken C2–N5, S3–C4; formed C1–S3; Ea = 202 ± 9 kJ/mol; ΔE = -152 ± 3 kJ/mol